Calculated reactions, lowest barriers found (electronic energies, gas phase; products apart; from a machine-learned potential)

reactant: C=C=CCC=C(C)C
product: C#CCC(C)(C)C=C
barrier: 155 ± 1 kJ/mol
reaction energy: 6 ± 1 kJ/mol

reactant: C=C=CCC=C(C)C
product: C=C[C@@H]1C[C@@H]1C(=C)C
barrier: 167 ± 1 kJ/mol
reaction energy: -25 ± 1 kJ/mol

reactant: C=C=CCC=C(C)C
product: CC(C)=C1CC=CC1
barrier: 445 ± 1 kJ/mol
reaction energy: -129 ± 1 kJ/mol

---

reactant: CC1=C(N)N=C(N)CO1
product: C=C(N)/N=C(/N)C(C)=O
barrier: 144 ± 3 kJ/mol
reaction energy: -6 ± 3 kJ/mol

reactant: CC1=C(N)N=C(N)CO1
product: CC1OC=C(N)N=C1N
barrier: 182 ± 3 kJ/mol
reaction energy: 3 ± 3 kJ/mol

reactant: CC1=C(N)N=C(N)CO1
product: CC1=C(N)NC(=N)CO1
barrier: 207 ± 3 kJ/mol
reaction energy: 10 ± 3 kJ/mol

reactant: CC1=C(N)N=C(N)CO1
product: CC1OCC(N)=NC1=N
barrier: 266 ± 3 kJ/mol
reaction energy: -27 ± 3 kJ/mol

reactant: CC1=C(N)N=C(N)CO1
product: C=C=C(N)/N=C(/N)CO
barrier: 341 ± 3 kJ/mol
reaction energy: 127 ± 3 kJ/mol

reactant: CC1=C(N)N=C(N)CO1
product: CO/C(C)=C(/N)N=C=N
barrier: 409 ± 3 kJ/mol
reaction energy: 103 ± 3 kJ/mol

---

reactant: C=C(C)C(C)(Cl)C#CC
product: C=C(C)C(C)=C=C(C)Cl
barrier: 182 ± 3 kJ/mol
reaction energy: -22 ± 3 kJ/mol

reactant: C=C(C)C(C)(Cl)C#CC
product: C=C(C)C(=C)C#CC.Cl
barrier: 213 ± 3 kJ/mol
reaction energy: 49 ± 3 kJ/mol

reactant: C=C(C)C(C)(Cl)C#CC
product: C#CC.CC=C=C(C)Cl
barrier: 303 ± 3 kJ/mol
reaction energy: 154 ± 3 kJ/mol